Loss of ethane: 6 computed examples (gas phase, electronic energies; products apart; closed-shell steps only; from a machine-learned potential, ±0.6 kcal/mol)

barrier, reaction energy in kcal/mol
- CCC(O)P(CC)CC → CC.CCP(C=O)CC: 89.2, +13.0
- CCOC(CC)CBr → CC.CCC(=O)CBr: 88.0, +1.9
- CCC/C(=N\C)C(C)=O → C=NC(=C)C(C)=O.CC: 80.7, +24.9
- C#CC(O)=C=C(N)CC → C#CC(=O)C#CN.CC: 81.7, +22.1
- CCC(C)(C)/C(O)=C\S → CC.CC(C)=C(O)C=S: 62.9, +7.4
- CCS/C=C(/O)CC → CC.CCC(=O)C=S: 84.7, +13.9